Computed reactant, transition state and product (gas phase, no zero-point energy; from a machine-learned potential, ±2 kJ/mol)

CC(=S)C(=O)C[SiH3] → CC1=C([O-])C[SiH2][SH+]1

Start (Å)
C 2.06 -0.59 -1.44
C 0.77 0.09 -1.11
S -0.31 0.56 -2.22
C 0.54 0.30 0.38
O 1.39 -0.12 1.15
C -0.71 0.97 0.85
Si -2.09 -0.27 1.18
H 2.90 0.00 -1.06
H 2.12 -1.55 -0.93
H 2.16 -0.73 -2.51
H -0.48 1.47 1.80
H -1.07 1.69 0.12
H -1.72 -1.12 2.33
H -2.30 -1.12 -0.01
H -3.32 0.48 1.48

Saddle point (Å), 147 kJ/mol above the start
C 1.80 -0.81 -1.27
C 0.66 -0.00 -0.74
S -0.84 0.04 -1.46
C 0.76 0.63 0.59
O 1.83 0.73 1.16
C -0.55 1.13 1.20
Si -1.87 -0.03 0.55
H 2.73 -0.29 -1.03
H 1.85 -1.79 -0.79
H 1.72 -0.96 -2.34
H -0.44 1.15 2.28
H -0.73 2.15 0.85
H -1.77 -1.26 1.36
H -1.99 -1.15 -0.82
H -3.22 0.54 0.47

Product (Å), 60 kJ/mol from the start
C 1.65 -0.28 -1.64
C 0.54 -0.11 -0.65
S -0.95 -0.90 -0.96
C 0.75 0.51 0.61
O 1.82 1.02 0.95
C -0.45 0.56 1.59
Si -1.97 0.24 0.60
H 2.36 0.53 -1.48
H 2.20 -1.22 -1.51
H 1.30 -0.24 -2.67
H -0.31 -0.21 2.35
H -0.43 1.53 2.08
H -3.01 -0.63 1.17
H -1.00 -2.13 -0.33
H -2.55 1.39 -0.10

Bond lengths, start to saddle to product (Å; atoms in order): Si7-H14 1.47, 1.77, 2.73; S3-Si7 3.92, 2.26, 2.19; S3-H14 3.41, 1.77, 1.38